Isomers, calculated energies in kcal/mol (gas phase, electronic energies; best shapes found; machine-learned potential)

C[C@H]1CN[C@](C)(C(=N)S)C1 < C[C@H]1C[C@H](C)C(=N)N(S)C1 < C[C@H](CNS)C[C@H](C)C#N < CC1C[NH+]([S-])C(C)(C=N)C1 < CC(=C=N)CC(C)CNS < C[C@H](CNS)C[C@@]1(C)C=N1
0.0, 3.4 ± 0.7, 10.5 ± 0.7, 23.7 ± 0.7, 38.9 ± 0.7, 54.2 ± 0.7

C[C@H]1CCC[C@@]1(C)Cl < C[C@H]1[C@@H](C)CC[C@H]1Cl < C[C@H]1CCC[C@H]1CCl < C=C(Cl)C(C)CCC
0.0, 3.8 ± 0.6, 5.5 ± 0.6, 18.8 ± 0.6

CO[C@H]1C(C#N)=C(O)[C@H]2C[C@@H]12 < CO[C@H]1C(=C=N)C(=O)[C@@H]2C[C@@H]21 < N=C=C1C(=O)COC1C1CC1 < COC(C(=C=O)C#N)C1CC1
0.0, 13.4 ± 0.8, 15.6 ± 0.8, 16.7 ± 0.8

CC1=NC(=O)C(F)CO1 ≈ CC1=NC(=O)OCC1F < C[C@]1(N=C=O)OC[C@H]1F < C/C(=N/C=O)C(F)C=O
0.0, 0.0, 13.7 ± 0.6, 17.1 ± 0.7

CC1(Cl)CC=NCCC1 < C=CCC(C)(Cl)CC=N < C=CCC(C)(Cl)/C=C/N
0.0, 13.1 ± 0.6, 15.7 ± 0.6

C=C(C)C1=CC=CC1C < C=C(C)C1=C(C)CC=C1 < C=C(C)[C@]12C=CC[C@H]1C2 < C[C@@]12C[C@H]3C=C1[C@]2(C)C3
0.0, 1.0 ± 0.4, 14.0 ± 0.4, 74.7 ± 2.1